Computed reactions, easiest found (gas phase, no zero-point energy; reactants and products apart; machine-learned potential)

reaction, barrier, reaction energy (kJ/mol)
NC=O.O>>NC(O)O  170 ± 1  9 ± 1
NC=O.O>>N.O=CO  187 ± 1  5 ± 1
NC=O.O>>NC(=O)O.[H][H]  333 ± 1  11 ± 1
FB(F)F.c1ccoc1>>FB(F)[C@@H]1C=CO[C@@H]1F  165 ± 3  124 ± 3
FB(F)F.c1ccoc1>>F[B-](F)(F)C1=CC=[O+]C1  179 ± 3  106 ± 3
FB(F)F.c1ccoc1>>F.FB(F)c1ccoc1  203 ± 3  102 ± 3
FB(F)F.c1ccoc1>>F/C=C\C=C/OB(F)F  271 ± 3  62 ± 3
FB(F)F.c1ccoc1>>C=C=C/C=[O+]/[B-](F)(F)F  315 ± 3  65 ± 3
C=O.C=P>>CP.[C-]#[O+]  104 ± 1  -137 ± 1
C=O.C=P>>C=PCO  131 ± 1  -82 ± 1
C=O.C=P>>C1CPO1  144 ± 1  -131 ± 1
C=O.C=P>>O=CCP  145 ± 1  -138 ± 1
C=O.C=P>>C1OCP1  171 ± 8  -48 ± 1
O=Cc1ccc(Cl)cc1.[N-]=[N+]=N>>[N-]=[N+]=NC(O)c1ccc(Cl)cc1  89 ± 4  -37 ± 4
O=Cc1ccc(Cl)cc1.[N-]=[N+]=N>>O=CC1=CC=C(Cl)[C@@H]2N=NN[C@H]12  132 ± 4  22 ± 4
O=Cc1ccc(Cl)cc1.[N-]=[N+]=N>>O=C[C@@]12C=CC(Cl)=C[C@@H]1N=NN2  158 ± 4  55 ± 4
O=Cc1ccc(Cl)cc1.[N-]=[N+]=N>>N#N.O=CC1=C[C@@H]2N[C@]2(Cl)C=C1  182 ± 4  -111 ± 4
CC/C(S)=C/CP>>C=CC(=S)CC.P  195 ± 2  89 ± 2
CC/C(S)=C/CP>>CCC(=S)CCP  207 ± 2  -3 ± 2
CC/C(S)=C/CP>>CC[C@@H](S)[C@@H]1CP1  251 ± 2  -5 ± 2
CC/C(S)=C/CP>>CC.PCC=C=S  315 ± 2  109 ± 2
CC(C)(N)NC(N)=O>>CC(C)([NH3+])/N=C(/N)[O-]  179 ± 2  149 ± 2
CC(C)(N)NC(N)=O>>CC(C)(N)NC(=N)O  197 ± 2  64 ± 2
CC(C)(N)NC(N)=O>>CC(C)(N)[NH2+]C(=N)[O-]  202 ± 2  115 ± 2
CC(C)(N)NC(N)=O>>CC(C)(N)N=C=O.N  204 ± 2  82 ± 2
FC(F)(F)c1ccco1.O=[O+][O-]>>FC(F)(F)C1=C[C@@H]2OOO[C@@H]2O1  25 ± 5  -189 ± 5
FC(F)(F)c1ccco1.O=[O+][O-]>>FC(F)(F)[C@@]12OC=C[C@@H]1OOO2  30 ± 5  -187 ± 5
FC(F)(F)c1ccco1.O=[O+][O-]>>OOOc1ccc(C(F)(F)F)o1  188 ± 9  -183 ± 4
Nc1ccccc1.O=CCF>>N=C1C=CC=C[C@@H]1[C@@H](O)CF  104 ± 3  27 ± 3
Nc1ccccc1.O=CCF>>N=C1C=CC=C[C@@H]1[C@H](O)CF  142 ± 3  41 ± 3
Nc1ccccc1.O=CCF>>NC1=CC=CC(O/C=C/F)C1  224 ± 3  109 ± 3
Nc1ccccc1.O=CCF>>NC1=CC(O/C=C/F)CC=C1  224 ± 3  112 ± 3
Nc1ccccc1.O=CCF>>NC1=CC=CCC1O/C=C/F  226 ± 3  110 ± 3
Nc1ccccc1.O=CCF>>NC1=CC(C(=O)CF)C=CC1  240 ± 4  19 ± 3
Nc1ccccc1.O=CCF>>N=C1C=CC=CC1OCCF  249 ± 3  93 ± 3
Nc1ccccc1.O=CCF>>N[C@@H]1C=CC=C[C@H]1O/C=C/F  268 ± 3  143 ± 3